Isomers, calculated energies in kJ/mol (gas phase, no zero-point energy; best shapes found; machine-learned potential)

C=C1S[C@H](N)C[C@H]1F  0
N[C@@H]1C[C@@H]2C[C@]2(F)S1  56 ± 2
N[C@H]1C[C@@H]1CC(F)=S  86 ± 2
C[C@@H]1C[C@]1(F)SC=N  103 ± 2
N=CC[C@@H]1C[C@]1(F)S  109 ± 2
N/C=C/[C@@H]1C[C@]1(F)S  112 ± 2

C=CC1OC(=O)CC1=O  0
CC(=O)OC1C=CC1=O  75 ± 2
C=C1O[C@@H]2CC(=O)[C@@H]2O1  145 ± 2
C=C(O)OC1C=CC1=O  182 ± 2
C=COC(=C)OC=C=O  277 ± 2
O=C1CC2=[O+][CH-]C(C1)O2  305 ± 8